Calculated start, saddle point and product (electronic energies, gas phase; machine-learned potential, ±1.8 kJ/mol)

CC1=C(O)N1O → CC1=NC1=O.O (loss of water)

11
reactant, positions in Å
C 0.962 -0.333 1.474
C -0.072 -0.051 0.474
C -1.068 0.465 -0.149
O -2.064 1.316 -0.332
N -0.481 -0.620 -0.852
O 0.411 0.000 -1.908
H 0.830 0.304 2.345
H 1.947 -0.146 1.050
H 0.913 -1.376 1.784
H -2.460 1.119 -1.188
H 0.519 -0.739 -2.512

11
transition state, 51 kJ/mol above the reactant
C 1.050 -0.393 1.556
C -0.096 -0.278 0.648
C -1.104 0.288 0.012
O -1.884 1.204 -0.439
N -0.568 -0.805 -0.578
O -0.156 0.377 -2.119
H 0.912 0.245 2.423
H 1.944 -0.069 1.023
H 1.191 -1.424 1.874
H -1.651 1.095 -1.418
H -0.201 -0.301 -2.798

11
product, -249 kJ/mol relative to the reactant
C 0.913 -0.808 1.086
C -0.434 -0.756 0.506
C -1.574 -0.235 -0.085
O -2.297 0.595 -0.560
N -1.396 -1.600 0.190
O 0.391 1.637 -1.236
H 0.904 -0.322 2.061
H 1.584 -0.244 0.442
H 1.240 -1.840 1.184
H -0.570 1.650 -1.279
H 0.680 1.860 -2.124

Bond lengths, start to saddle to product (Å; atoms in order): O4–H10 0.96, 1.01, 2.15; N5–O6 1.51, 1.98, 3.96; O6–H10 3.16, 1.80, 0.96